Easiest reactions found, calculated (gas phase, electronic energies; products apart; closed-shell steps only)

**C/C=C(\C)C(C)Cl**
- C=C/C(C)=C/C.Cl: activation energy 49.8 ± 0.5 kcal/mol; ΔE = 17.2 ± 0.5 kcal/mol
- C=C/C(C)=C\C.Cl: activation energy 52.7 ± 0.5 kcal/mol; ΔE = 17.6 ± 0.5 kcal/mol

---

**CCO/C(=C/NC=O)CC**
- CCO/C(=C/N=C/O)CC: activation energy 47.5 ± 0.7 kcal/mol; ΔE = 8.8 ± 0.7 kcal/mol
- C=C.CCC(=O)CNC=O: activation energy 48.7 ± 0.7 kcal/mol; ΔE = 6.0 ± 0.7 kcal/mol
- C.C=C(/C=N/C=O)OCC: activation energy 80.6 ± 0.7 kcal/mol; ΔE = 26.1 ± 0.7 kcal/mol

---

**CON(S)C(C)(C)C[SiH3]**
- CC(C)(C[SiH3])N=S.CO: activation energy 36.1 ± 0.6 kcal/mol; ΔE = -3.2 ± 2.1 kcal/mol
- C=O.CC(C)(C[SiH3])NS: activation energy 45.5 ± 2.1 kcal/mol; ΔE = -20.0 ± 0.6 kcal/mol
- CC(C)=C[SiH3].CONS: activation energy 68.4 ± 0.7 kcal/mol; ΔE = 21.1 ± 0.7 kcal/mol
- C.CC1(C)C[SiH2]ON1S: activation energy 71.1 ± 0.6 kcal/mol; ΔE = -31.8 ± 0.6 kcal/mol

---

**CO/C(F)=N/C(S)=C(C)C**
- CO/C(F)=[NH+]/C([S-])=C(C)C: activation energy 37.0 ± 0.7 kcal/mol; ΔE = 29.1 ± 0.7 kcal/mol

---

**COC(=C=N)C(C)CCl**
- C=C(C)C(=C=N)OC.Cl: activation energy 59.6 ± 0.6 kcal/mol; ΔE = 14.9 ± 0.6 kcal/mol
- C=CCCl.COC#CN: activation energy 65.9 ± 0.6 kcal/mol; ΔE = 45.5 ± 0.6 kcal/mol
- C/C=C(/C#N)OC.CCl: activation energy 73.6 ± 0.6 kcal/mol; ΔE = -6.0 ± 0.6 kcal/mol
- CC(=C=C=N)CCl.CO: activation energy 78.0 ± 0.6 kcal/mol; ΔE = 24.3 ± 0.6 kcal/mol

---

**C=C=C=C(C)C(C)O**
- C=CC#CC.CC=O: activation energy 41.0 ± 0.3 kcal/mol; ΔE = 5.5 ± 0.3 kcal/mol
- C=CC#CC.C=CO: activation energy 55.4 ± 0.3 kcal/mol; ΔE = 14.7 ± 0.3 kcal/mol
- CC#C/C(C)=C(\C)O: activation energy 60.2 ± 0.3 kcal/mol; ΔE = -17.4 ± 0.3 kcal/mol
- CC#C[C@]1(C)O[C@@H]1C: activation energy 63.0 ± 0.3 kcal/mol; ΔE = -0.7 ± 0.3 kcal/mol
- C=C=C=C(C)C=C.O: activation energy 71.2 ± 0.3 kcal/mol; ΔE = 10.5 ± 0.3 kcal/mol
- C=C=C=CC.CC=O: activation energy 84.5 ± 0.3 kcal/mol; ΔE = 16.0 ± 0.3 kcal/mol
- C.C=C=C=C(C)C=O: activation energy 88.9 ± 0.4 kcal/mol; ΔE = 7.8 ± 0.3 kcal/mol